Calculated reactions, lowest barriers found (gas phase, no zero-point energy; products apart; ±2 kJ/mol)

product, barrier, reaction energy (kJ/mol)

# CCOC(=S)N(C)C
C=C.CN(C)C(=O)S	193	66  (loss of ethylene)
CCSC(=O)N(C)C	213	-51  ([1,3] shift of a group)
CCN(C)C.O=C=S	273	-7
C=C.CN(C)C(O)=S	280	68  (loss of ethylene)
CC=O.CN(C)[C]S	317	229  (loss of acetaldehyde)
CCOC.CN=C=S	361	97